Computed activation energies (gas phase, electronic energies; relative to separate molecules)

From Br.S=C=NCC1CCC1
  S=C(Br)NCC1CCC1   Ea = 0.79 ± 0.03 eV
  S/C(Br)=N/CC1CCC1   Ea = 0.87 ± 0.03 eV
  S=C=NCCCCCBr   Ea = 2.49 ± 0.03 eV

From C[C@@H]1[C@@H]2OO[C@]12OBr
  CC(C=O)C(=O)OBr   Ea = 0.30 ± 0.03 eV

From S=C=NCC1CCC1
  C=C1CCC1.N#CS   Ea = 2.16 ± 0.02 eV
  C=C1CCC1.N=C=S   Ea = 3.08 ± 0.02 eV
  SC1=NC[C@@H]2CC[C@H]12   Ea = 3.20 ± 0.02 eV
  C=CCCCN=C=S   Ea = 3.46 ± 0.09 eV

From CC1(C)SS[C@@H](O)[C@H](Cl)[C@H]1N
  CC(C)(SS)[C@H](N)[C@@H](Cl)C=O   Ea = 2.37 ± 0.03 eV
  CC1(C)SSC(O)=CC1N.Cl   Ea = 2.64 ± 0.03 eV
  CC(C)(SS)C(N)/C(Cl)=C/O   Ea = 2.74 ± 0.03 eV
  CC(C)(S)[C@H](N)[C@@H](Cl)C(O)=S   Ea = 3.18 ± 0.09 eV
  CC1(C)SSC=C(Cl)C1N.O   Ea = 3.26 ± 0.03 eV
  CC(C)(SSC=O)C(N)CCl   Ea = 3.96 ± 0.03 eV